Hydrogen shift: 6 computed examples (gas phase, no zero-point energy; closed-shell steps only)

reaction energy, barrier in kJ/mol
C=C1CCN1[SiH2]C=O>>C=C1[CH-]C[NH+]1[SiH2]C=O  +216 ± 3  358 ± 3
CCC1(F)CC=NN1C>>CCC1(F)C=C[N-][NH+]1C  +147 ± 3  262 ± 3
CNC1=NNCC1=S>>CNC1=[N+]=NCC1[S-]  +130 ± 2  331 ± 9
CC1=C(CCl)NCNC1>>CC1=C(CCl)[N-]C[NH2+]C1  +157 ± 3  244 ± 3
C=C(C)[C@]12C[C@H](F)N1N2C>>C=C(C)C12C[C-](F)N1[NH+]2C  +285 ± 3  289 ± 3
CC1=C(C(C)(C)C)NOC1>>CC1=C(C(C)(C)C)[NH2+]O[CH-]1  +229 ± 3  290 ± 3